Calculated reactions (electronic energies, gas phase; relative to separate molecules; from a machine-learned potential, ±0.7 kcal/mol)

reactant: C=CCC[C:1](OC)=[O:2].N[NH2:3]
product: C=CCC[C:1](OC)([OH:2])[NH:3]N
bonds: broken N3-H4; formed C1-N3, O2-H4
barrier: 37 kcal/mol

reactant: C=CCC[C:1](=O)[O:2]C.N[NH2:3]
product: C=CCC[C:1](=O)[NH:3]N.C[OH:2]
bonds: broken C1-O2, N3-H4; formed C1-N3, O2-H4
barrier: 43 kcal/mol

reactant: COC(=O)CC[CH:1]=[CH2:2].N[NH2:3]
product: COC(=O)CC[CH:1]([CH3:2])[NH:3]N
bonds: broken N3-H4; formed C1-N3, C2-H4
barrier: 54 kcal/mol